Easiest calculated reactions found for C[Si](C)(C)Cl, by partner (gas phase, no zero-point energy; relative to the pair in contact; products in contact; ±0.5 kcal/mol)

hydroxide: O.[CH2-][Si](C)(C)Cl, barrier 4.7 kcal/mol, ΔE -5.7 kcal/mol
tert-butyl cation: CC(C)C[Cl+][Si](C)(C)C, barrier 18.2 kcal/mol, ΔE 1.3 kcal/mol
acetylium: C/C(Cl)=[O+]/[Si](C)(C)C, barrier 13.9 kcal/mol, ΔE -9.4 kcal/mol
bromide: C[Si](C)(C)Br.[Cl-], barrier 19.9 kcal/mol, ΔE 9.2 kcal/mol
methoxide: CO.[CH2-][Si](C)(C)Cl, barrier 6.0 kcal/mol, ΔE -0.6 kcal/mol